Isomers by computed energy, kJ/mol (electronic energies, gas phase; best shapes found; machine-learned potential)

| isomer | energy |
|---|---|
| C=C([C@H](C)N)[C@H](O)Cl | 0 |
| C/C=C(/CO)C(N)Cl | 10 ± 2 |
| CC(N)/C(=C/Cl)CO | 27 ± 2 |
| C[C@H](N)[C@@]1(CCl)CO1 | 60 ± 2 |
| C[C@H]1N[C@@]1(CO)CCl | 61 ± 2 |

| isomer | energy |
|---|---|
| CC1(Br)ON=CPC1=O | 0 |
| CC1(Br)ON=CP=C1O | 7 ± 3 |
| C=C(Br)C(=O)PCN=O | 111 ± 3 |
| C/C(Br)=C1\OC(N=O)P1 | 157 ± 3 |

| isomer | energy |
|---|---|
| N[C@H]1C[C@H]2COC[C@H]2O1 | 0 |
| N[C@@H]1C[C@H]2COC[C@H]2O1 | 2 ± 3 |
| N=CC[C@H]1COC[C@H]1O | 57 ± 3 |
| N/C=C/[C@H]1COC[C@H]1O | 65 ± 3 |
| C=C(O)C(/C=C/N)CO | 78 ± 3 |
| NC[C@H]1O[C@@H]2COC[C@H]12 | 100 ± 3 |

| isomer | energy |
|---|---|
| CC1=CCC(C(C)O)=C1 | 0 |
| C=C/C(C)=C/C=C(\C)O | 44 ± 2 |
| C=C/C(C)=C\C=C(/C)O | 47 ± 2 |
| CC1=CC/C1=C/C(C)O | 113 ± 2 |
| C=CC(C)=C=CC(C)O | 129 ± 2 |
| C/C=C(\C)C#CC(C)O | 134 ± 2 |
| C=C[C@H](C)C1=C[C@@H](C)O1 | 142 ± 2 |
| CC1=C=CC(C)OCC1 | 160 ± 2 |
| C[C@H]1C2=C[C@@H](C)OC[C@@H]21 | 171 ± 2 |

| isomer | energy |
|---|---|
| CC1(N(N)C=N)NCO1 | 0 |
| CC1([N-]NC=[NH2+])NCO1 | 47 ± 3 |
| C[C@]1(N2N[C@@H]2N)NCO1 | 67 ± 3 |

| isomer | energy |
|---|---|
| CNP1C(O)=NCC1CO | 0 |
| CNPC(CO)CN=C=O | 19 ± 3 |
| CN/P=C(\CO)C/N=C/O | 71 ± 3 |
| CNP/C(O)=N\C=C\CO | 86 ± 3 |
| CN1P2[C@H](CO)CN[C@@]12O | 91 ± 3 |
| C[NH2+]P1C([O-])=NCC1CO | 95 ± 3 |

| isomer | energy |
|---|---|
| C=N/C=C(\N)C#CN | 0 |
| C=N/C=C(/N)C#CN | 14 ± 2 |
| N=C=CC1(N)C=NC1 | 16 ± 2 |
| NC#CC1(N)C=NC1 | 70 ± 2 |
| N=C=C1[C@H]2NC[C@@]12N | 110 ± 2 |
| N=C=[C-]C1([NH3+])C=NC1 | 238 ± 2 |

| isomer | energy |
|---|---|
| C=CC=C=O | 0 |
| O=C1C=CC1 | 14 ± 1 |
| O=C1[C@@H]2C[C@H]12 | 105 ± 1 |
| OC1=C2CC12 | 259 ± 1 |

| isomer | energy |
|---|---|
| OC[C@H]1CO[C@H](F)P1 | 0 |
| O=CPC(CO)CF | 33 ± 2 |
| C=C(CO)PC(O)F | 43 ± 2 |
| OCC(CO)/P=C/F | 85 ± 2 |

| isomer | energy |
|---|---|
| CCC1(F)CS1 | 0 |
| C/C=C(\F)CS | 9 ± 2 |
| CCC(=S)CF | 10 ± 2 |
| CC/C(F)=C\S | 11 ± 2 |